Isomers, calculated energies in eV (electronic energies, gas phase; best shapes found; machine-learned potential, ±0.014 eV)

isomer,energy
CC(=O)COCCO,0.00
O=CCCOCCO,0.15
OC/C=C/OCCO,0.62
C=COCOCCO,0.87
OCCOCC1CO1,1.20